[1,4] shift of a group, calculated (electronic energies, gas phase; closed-shell steps only; machine-learned potential)

(barrier, reaction energy; eV)
NN1CCOC(O)=N1>>N[N+]1(/N=C(\[O-])O)CC1  2.23 ± 0.09  0.85 ± 0.02
B[C@@H](C)[Si@@H](C)C(=O)F>>C[C@H]([BH2-]F)[Si@@H](C)C#[O+]  0.11 ± 0.02  0.05 ± 0.02
O=C=C1C[C@@H]1[C@@H]1N=CS1>>[O+]#C[C@]12C=N[C@H]([S-])[C@H]1C2  2.21 ± 0.03  1.07 ± 0.03
O=C(F)S/N=C/CF>>[O-]C#S#[N+]C(F)CF  2.18 ± 0.02  1.80 ± 0.02
C=C(C=N)N1CC1>>C=C1C=[NH+]CC[N-]1  3.25 ± 0.09  0.43 ± 0.09